Computed barriers for different R in [R]CC(=NC)OC (loss of methanol) (gas phase, electronic energies; products apart; closed-shell steps only; lowest routes found; ±3 kJ/mol)

R = amino: C/N=C(\CN)OC → CN=C=CN.CO

R,barrier / kJ/mol,reaction energy / kJ/mol
trifluoromethoxy,332,173
H,293,138
difluoromethyl,322,155
chloro,328,164
amino,356,160
acetoxy,338,173
methoxycarbonyl,284,132
methyl,347,153
isopropenyl,327,135